Easiest reactions found, calculated (gas phase, no zero-point energy)

product, barrier, reaction energy (kJ/mol)

**CC1C(Br)=C(CN)N1S**
C/C=C(Br)/C(CN)=N/S	89 ± 3	-62 ± 3
C[C@H]1N=C(CN)[C@@]1(S)Br	193 ± 9	-76 ± 3
C=CC(Br)/C(CN)=N/S	319 ± 3	-59 ± 3